Isomers, calculated energies in kJ/mol (electronic energies, gas phase; best shapes found; ±2 kJ/mol)

| isomer | energy |
|---|---|
| CCC(=O)C(=O)CBr | 0 |
| CCC(=O)C1(Br)CO1 | 102 |
| C/C=C(\O)C1(Br)CO1 | 134 |